Loss of ethanol, calculated reaction energy and barrier (electronic energies, gas phase; products apart; closed-shell steps only; from a machine-learned potential)

reaction energy, barrier in kcal/mol
- C/C=C/C(N)([SiH3])OCC → C/C=C/C(=N)[SiH3].CCO: 12 ± 1, 50 ± 1
- N#CC(N)CCO → CCO.N#CC=N: 25 ± 1, 112 ± 1
- CC(N)CCO → CC=N.CCO: 18 ± 1, 104 ± 1
- NCCCO → C=N.CCO: 24 ± 1, 108 ± 1
- CCOC(F)(C=S)CC → CCC(F)=C=S.CCO: 32 ± 1, 76 ± 1
- COCC(N)CCO → CCO.COCC=N: 23 ± 1, 90 ± 2